[1,6] hydrogen shift: 8 computed examples (gas phase, electronic energies; closed-shell steps only; machine-learned potential)

reaction energy, barrier in eV
C=C(C)/C(C)=C(/C)N=N → CC(=[N+]=[N-])C(C)=C(C)C: -0.22 ± 0.03, 1.06 ± 0.03
COC1=C=NC(C)C=C1Cl → COC1=C(Cl)CC(C)=N[C]1: 0.05 ± 0.03, 1.47 ± 0.03
C[C@H](Cl)NC1=C[C@@H](O)C=C=N1 → CC(Cl)NC1=N[C]C=C(O)C1: 0.17 ± 0.09, 2.06 ± 0.03
C=C/C=C(/C)P(C)C → C=P(C)=C(C)/C=C\C: 1.57 ± 0.02, 2.41 ± 0.03
COC/C=N/C(=C=N)OC → CO/C=C\N=C(/[C]N)OC: 0.29 ± 0.03, 2.50 ± 0.03
CC1C=C(Br)P(F)C1=S → CC1=CC(Br)=P(F)=C1S: -0.12 ± 0.03, 2.80 ± 0.03
C=C1C=C(C)P(CO)N1 → CC1=CC(C)=P(CO)=N1: -0.26 ± 0.03, 2.99 ± 0.03
C=C1SN=C(CC)C1OC → C/C=C1\N=S=C(C)C1OC: 0.84 ± 0.03, 3.47 ± 0.03